Calculated reactions, lowest barriers found (gas phase, electronic energies; products apart; closed-shell steps only; machine-learned potential)

reaction, barrier, reaction energy (kJ/mol)
C=C(CCC)SCN >> C=N.CCCC(C)=S  158 ± 2  79 ± 2
C=C(CCC)SCN >> C=C(S)CCC.C=N  216 ± 2  96 ± 2
C=C(CCC)SCN >> CCCC(=S)CCN  224 ± 2  -15 ± 2
C=C(CCC)SCN >> CCCC1(C)NCS1  312 ± 2  14 ± 2
C=C(CCC)SCN >> C=C=CCC.NCS  390 ± 9  151 ± 2
C/C=C(\OC)ON >> CC(C)C(=O)ON  210 ± 9  -170 ± 2
C#CC1=[S+][BH2-]CC1=N >> C#CC1SBCC1=N  126 ± 2  -134 ± 2
C#CC1=[S+][BH2-]CC1=N >> [CH-]=C=C1[SH+]BCC1=N  128 ± 2  117 ± 2
C#CC1=[S+][BH2-]CC1=N >> C=C=C=[S+][BH2-]CC#N  172 ± 2  19 ± 2
C#CC1=[S+][BH2-]CC1=N >> C#CC1=C(N)CBS1  231 ± 2  -165 ± 2
C#CC1=[S+][BH2-]CC1=N >> C#CC1=C(N)C2[BH2-][S+]12  348 ± 9  25 ± 2
FC(F)[C@H]1[C@@H]2CCC[C@@H]21 >> FC(F)CC1=CCCC1  296 ± 3  -28 ± 3
FC(F)[C@H]1[C@@H]2CCC[C@@H]21 >> F/C=C/[C@@H]1CCC[C@@H]1F  329 ± 3  13 ± 3
FC(F)[C@H]1[C@@H]2CCC[C@@H]21 >> FC(F)=CC1CCCC1  369 ± 3  11 ± 3
C=CC(=C)/C(C)=C(/C)C([SiH3])S >> C=C/C(C)=C(C)/C(C)=C(/[SiH3])S  164 ± 3  -17 ± 3
C=CC(=C)/C(C)=C(/C)C([SiH3])S >> CC1=CC[SiH2]C(S)C(C)=C1C  269 ± 3  -110 ± 3
C=CC(=C)/C(C)=C(/C)C([SiH3])S >> C=CC(=C)/C(C)=C/C.[SiH3]C=S  330 ± 3  120 ± 3
C=CC(=C)/C(C)=C(/C)C([SiH3])S >> C=CC(=C)C(=C)[C@@H](C)[C@@H]([SiH3])S  348 ± 3  26 ± 3
N[SiH](CCl)/C(=C/CS)SCO >> C=O.N[SiH](CCl)C(=S)CCS  164 ± 3  87 ± 3
N[SiH](CCl)/C(=C/CS)SCO >> C=O.N[SiH](CCl)/C(S)=C/CS  202 ± 3  85 ± 3
N[SiH](CCl)/C(=C/CS)SCO >> N[Si@@H](CCl)[C@H](SCO)[C@H]1CS1  232 ± 3  -1 ± 3
N[SiH](CCl)/C(=C/CS)SCO >> N[Si@@H](CCl)[C@@H]1SCO[C@@H]1CS  254 ± 3  -27 ± 3
N[SiH](CCl)/C(=C/CS)SCO >> C[Si](N)(Cl)/C(=C/CS)SCO  335 ± 9  -191 ± 3